Loss of propene, calculated barrier and reaction energy (gas phase, no zero-point energy; products apart; closed-shell steps only; machine-learned potential)

barrier, reaction energy in kcal/mol
CCC(=O)SC(C)C | C=CC.CCC(O)=S | 53.7 ± 0.6 | +29.3 ± 0.6
CCCC(C)(O)/N=C(\C)Cl | C/C(O)=N/C(C)Cl.C=CC | 57.5 ± 0.7 | +14.3 ± 0.7
C=C(C)C(C)CCC | C=CC.CC=C(C)C | 60.3 ± 0.3 | +22.6 ± 0.3
C#CC(=N)C(C)C | C=C=C=N.C=CC | 62.9 ± 0.5 | +36.0 ± 0.5
CCCC1C=CC(=S)C1 | C=CC.S=C1CC=CC1 | 63.1 ± 0.6 | +30.8 ± 0.6
CCC(=O)SC(C)C | C=CC.CCC(=O)S | 71.1 ± 0.6 | +26.8 ± 0.6